Addition, calculated reaction energy (electronic energies, gas phase; relative to separate molecules; closed-shell steps only; ±0.7 kcal/mol)

(reaction energy; kcal/mol)
- BO.O/C=C/c1ccncc1 → OBC1C=C(/C=C/O)CC=N1: -1
- Cl.O/C=C/c1ccccc1 → OC(Cl)/C=C1\C=CC=CC1: 15
- NC(=O)/C=C\O.c1cc[nH]c1 → NC(=O)/C=C\OC1C=CNC1: 17
- NC/C=C/O.c1cc[nH]c1 → NC[C@@H](C=O)[C@@H]1C=CNC1: -5
- C=CO.O/C=C/Br → O=CCC(Br)CO: -34
- NO.O/C=C/c1ccco1 → NOC(O)Cc1ccco1: -20
- CN(F)C(N)=O.C[C@@H]1C(=O)[C@@H]1N → C[C@@H]1C(=O)[C@@H]1N[C@](N)(O)N(C)F: 4
- CC#C/C=C/O.S → CC=C=CC(O)S: -14
- CS/C=C/O.Cl → CSC(Cl)CO: -16
- C/C=C(\F)C=O.NC1=CC=NC1 → C[C@@H]([C@@H]1C=C(N)C=N1)[C@@H](F)C=O: -19